[1,3] hydrogen shift: 6 computed examples (electronic energies, gas phase; closed-shell steps only; machine-learned potential)

(reaction energy, barrier; eV)
C/C(CC(C)N)=N\N → C/C(=C\C(C)N)NN: 0.60 ± 0.02, 3.06 ± 0.02
C/C=C1\CC=C1N=O → CCC1=CC=C1N=O: 1.17 ± 0.09, 3.53 ± 0.03
CC(C)C(=S)CS → CC(C)/C(S)=C\S: 0.15 ± 0.02, 2.42 ± 0.02
CC(=N)C(C)=C=S → C=C(N)C(C)=C=S: 0.25 ± 0.02, 2.91 ± 0.02
NC1CS/C1=N\CO → [NH3+]C1[CH-]S/C1=N\CO: 2.83 ± 0.02, 3.01 ± 0.02
CCC(CC)C(=S)S → CCC(CC)=C(S)S: 0.34 ± 0.02, 2.82 ± 0.02